Isomers, calculated energies in eV (gas phase, electronic energies; best shapes found)

isomer,energy
CN1C(=S)OC/C1=C\N,0.00
CN1C(=S)OCC1C=N,0.09 ± 0.03
CN(C=S)C(C=N)C=O,0.66 ± 0.03
C=NC(=S)OC/C=C/N,0.99 ± 0.03
C/N=C(\S)OCC=C=N,1.39 ± 0.03

isomer,energy
O=C=C1C=[NH+]C=C1[O-],0.00
O=C=CC(=O)C1C=N1,0.92 ± 0.02
O=C=C=CNC=C=O,1.07 ± 0.02
O=C=C1C(=O)[C@H]2N[C@@H]12,1.12 ± 0.02
O=C=C(C=O)C1C=N1,1.13 ± 0.02

isomer,energy
CC[C@H]1CCC(=O)C(=S)[C@@H]1C,0.00
CC[C@H]1CC[C@]2(C=S)O[C@]12C,0.79 ± 0.03
C/C=C(\CC)CCC(=O)C=S,0.92 ± 0.03
CC[C@H]1CCC(=C=S)O[C@@H]1C,1.09 ± 0.03
C=CC(CC)CCC(O)=C=S,1.79 ± 0.03

isomer,energy
C[C@@]12S[C@]1(N=N)C[C@@H](O)[C@H]2F,0.00
CC1=C(F)[C@H](O)C[C@]1(S)N=N,0.23 ± 0.03
C[C@H]1[C@]2(F)O[C@@H]2C[C@]1(S)N=N,0.74 ± 0.03

isomer,energy
OCc1ccc(F)cc1,0.00
OC=C1C=CC(F)C=C1,0.98 ± 0.03
FC1=CCC2(C=C1)CO2,1.83 ± 0.03
OCC1=CCC(F)=C=C1,3.25 ± 0.03

isomer,energy
N#CCCSC(=O)CC(F)(F)F,0.00
N#CCCOC(=S)CC(F)(F)F,0.53 ± 0.04
N=C=CCOC(=S)CC(F)(F)F,1.64 ± 0.04
FC(F)(F)CC1OCC=C=NS1,2.57 ± 0.04

isomer,energy
C=C(C)/C=C\[SiH2]C,0.00
C[SiH2]C=C=C(C)C,0.31 ± 0.02
CC(C)C1=C[SiH]1C,0.52 ± 0.02

isomer,energy
CC(=O)COC(=S)Cc1ccc(N)cc1,0.00
CC1=COC(Cc2ccc(N)cc2)SO1,1.03 ± 0.05
CC(=O)COC(=S)CC1=CCC(=N)C=C1,1.17 ± 0.05

isomer,energy
CC(F)NCC=S,0.00
C[C@]1(F)NC[C@@H]1S,0.03 ± 0.02
CNC(C)(F)C=S,0.05 ± 0.02
C[C@]1(F)[NH2+]C[C@@H]1[S-],1.20 ± 0.02

isomer,energy
CCC1(C)CCC(=N)C1,0.00
CCC1(C)C=C(N)CC1,0.09 ± 0.03
CC[C@]12CC[C@H](N)[C@H]1C2,0.58 ± 0.03
CCC(C)(C#CN)CC,1.61 ± 0.03